Loss of butadiene, calculated (electronic energies, gas phase; products apart; closed-shell steps only; from a machine-learned potential, ±0.03 eV)

barrier, reaction energy in eV
C/C=C\COP(=O)(O)O → C=CC=C.O=P(O)(O)O: 2.19, +0.46
C=C[C@H](C)[C@](F)(C=C)C=N → C/C=C(\F)C=N.C=CC=C: 2.28, +0.71
C/C=C\CO[N+](=O)[O-] → C=CC=C.O=[N+]([O-])O: 2.29, +0.58
C/C=C\CP(C)(C)=O → C=CC=C.C[PH](C)=O: 3.08, +1.40
C/C=C\CP(=O)(OC)OC → C=CC=C.CO[PH](=O)OC: 3.18, +1.43
O=[N+]([O-])C/C=C/CP(=O)(O)O → C=CC=C.O=NOP(=O)(O)O: 3.60, +0.41